Computed reactions, easiest found (gas phase, electronic energies; relative to separate molecules; closed-shell steps only)

{
 "reactant": "O=CC1CS1.c1ccoc1",
 "reactions_kj_mol": [
  {
   "product": "C1=C[C@@H]2O[C@H]1O[C@@H]2[C@@H]1CS1",
   "barrier": 110,
   "reaction_energy": 20,
   "error": 3,
   "type": "[4+2] cycloaddition"
  },
  {
   "product": "O=C[C@@H]1C[C@H]2C=C[C@H](O2)S1",
   "barrier": 222,
   "reaction_energy": -72,
   "error": 3
  },
  {
   "product": "C1=CC(O/C=C2\\CS2)CO1",
   "barrier": 223,
   "reaction_energy": 91,
   "error": 3,
   "type": "addition"
  },
  {
   "product": "O=C[C@@]1([C@@H]2C=CCO2)CS1",
   "barrier": 255,
   "reaction_energy": -33,
   "error": 3,
   "type": "addition"
  },
  {
   "product": "O=C[C@@H]1S[C@@H]1[C@H]1C=CCO1",
   "barrier": 288,
   "reaction_energy": -19,
   "error": 3,
   "type": "addition"
  }
 ]
}

* * *

{
 "reactant": "C=C(C)C1CS1.c1ccoc1",
 "reactions_kj_mol": [
  {
   "product": "CC1=CCS[C@@H]2C=CO[C@@H]2C1",
   "barrier": 153,
   "reaction_energy": -95,
   "error": 9
  },
  {
   "product": "C=C(C[C@@H]1CC=CO1)[C@H]1CS1",
   "barrier": 162,
   "reaction_energy": -26,
   "error": 3,
   "type": "addition"
  },
  {
   "product": "C/C(CC1C=COC1)=C1\\CS1",
   "barrier": 209,
   "reaction_energy": 2,
   "error": 3,
   "type": "addition"
  },
  {
   "product": "C=C(C)[C@@]1([C@@H]2C=CCO2)CS1",
   "barrier": 259,
   "reaction_energy": -23,
   "error": 3,
   "type": "addition"
  }
 ]
}

* * *

{
 "reactant": "CCC1CS1.NN",
 "reactions_kj_mol": [
  {
   "product": "CCC(S)CNN",
   "barrier": 180,
   "reaction_energy": -64,
   "error": 2
  }
 ]
}

* * *

{
 "reactant": "CC#CC1CS1.NN",
 "reactions_kj_mol": [
  {
   "product": "CC#CC(CS)NN",
   "barrier": 155,
   "reaction_energy": -75,
   "error": 2
  },
  {
   "product": "CC#CC(S)CNN",
   "barrier": 187,
   "reaction_energy": -76,
   "error": 2
  }
 ]
}